Calculated reactions (gas phase, electronic energies; from a machine-learned potential)

Reactions of CCC(O)C(C)(C)N=O

| product | barrier (kcal/mol) | kind |
|---|---|---|
| CC(C)=NO.CCC=O | 29.7 ± 0.6 |  |
| C/C=C\C(C)(C)N=O.O | 73.7 ± 0.6 | loss of water |
| CC(C)[C@@H](O)[C@H](C)N=O | 84.8 ± 2.1 |  |
| CC.CC(C)(C=O)N=O | 89.4 ± 0.6 | loss of ethane |

Reactions of CC(C)=CC(C)C(=N)S

| product | barrier (kcal/mol) | kind |
|---|---|---|
| CC(C)=CC(C)C(N)=S | 28.6 ± 0.6 | [1,3] hydrogen shift |
| C=C(C)[C@@H]1[C@H](C)[C@@]1(N)S | 45.4 ± 0.7 |  |
| CC(C)=CC(C)C#N.S | 56.4 ± 0.6 | loss of hydrogen sulfide |
| CC1(C)CC1(C)C(=N)S | 68.9 ± 0.6 |  |
| CCC=C(C)C.N=C=S | 78.7 ± 0.6 |  |